Calculated reactions (electronic energies, gas phase; products apart; machine-learned potential)

COC1(N)C[O:1][O:2]S1>>COC(N)(C[O-:1])[S+]=[O:2]
broken O1–O2
barrier 28 ± 2 kJ/mol   ΔE -5 ± 9 kJ/mol

COC1(N)C[O:1][O:2][S:3]1>>COC1(N)C[O:1][S:3]1=[O:2]
broken O1–O2; formed O1–S3
barrier 29 ± 3 kJ/mol   ΔE -213 ± 2 kJ/mol

C[O:1][C:2]1([NH2:3])COOS1>>C1OOS[C:2]1=[NH:3].C[OH:1]
broken O1–C2, N3–H4; formed O1–H4
barrier 233 ± 2 kJ/mol   ΔE 59 ± 2 kJ/mol

---

F[C@@:2]1(C#[N:1])CC[C@:3]1(Br)[SH:4]>>F[C:2](=C=[NH:1])CC[C:3](Br)=[S:4]
broken C2–C3, S4–H5; formed N1–H5
barrier 182 ± 3 kJ/mol   ΔE 90 ± 3 kJ/mol

N#C[C@:1]1(F)CC[C@:2]1(Br)[SH:3]>>N#C[CH:1](F)CC[C:2](Br)=[S:3]
broken C1–C2, S3–H4; formed C1–H4
barrier 291 ± 3 kJ/mol   ΔE -31 ± 3 kJ/mol

N#C[C@]1(F)C[CH2:1][C@:2]1(Br)[SH:3]>>N#CC(F)(C[CH3:1])[C:2](Br)=[S:3]
broken C1–C2, S3–H4; formed C1–H4
barrier 309 ± 3 kJ/mol   ΔE -17 ± 3 kJ/mol